Calculated reaction energies (electronic energies, gas phase; products apart; closed-shell steps only; ±0.7 kcal/mol)

Reactions of NCC/C=C/C(=O)OO

| product | reaction energy (kcal/mol) |
|---|---|
| C=CCC(=O)OO.C=N | 25.2 |
| C/C=C/C(=O)OO.C=N | 20.5 |


Reactions of N[C@H]1C=COC[C@]1(N)Cl

| product | reaction energy (kcal/mol) |
|---|---|
| Cl.N=C1COC=CC1N | 19.0 |
| C=C(N)Cl.N/C=C\C=O | 16.2 |
| N[C@]1(Cl)COC[C@@H]2N[C@@H]21 | 17.2 |
| N=C(Cl)CO/C=C\CN | 23.4 |


Reactions of CC(=O)NC(=O)Cc1ccco1

| product | reaction energy (kcal/mol) |
|---|---|
| CC(=O)/N=C(/O)Cc1ccco1 | 11.2 |
| CC1=NC(=O)CC2(CC=CO2)O1 | 14.7 |
| C=C1NC(=O)C[C@H]2OC=C[C@@H]2O1 | 34.9 |
| CC(=O)NC(=O)/C=C\C=C/C=O | 21.9 |
| CC(=O)N=C=O.Cc1ccco1 | 16.9 |
| C.O=C=NC(=O)Cc1ccco1 | 17.8 |